Calculated reaction path (gas phase, electronic energies; ±0.5 kcal/mol)

CP1=[O+]OC=1[S-] → CP1(=O)SC1=O ([2,3] sigmatropic shift)

9
reactant, positions in Å
C -0.324 0.052 -1.348
P 1.082 0.028 -0.179
O 0.752 1.365 0.827
O 0.025 0.536 1.842
C 0.156 -0.677 1.231
S -0.446 -2.048 1.790
H -0.473 -0.977 -1.682
H -1.233 0.416 -0.874
H -0.071 0.664 -2.212

9
transition state, 6.4 kcal/mol above the reactant
C -0.169 -0.217 -1.262
P -0.724 0.896 0.085
O 0.594 1.765 0.516
O 0.983 0.485 1.780
C -0.089 -0.175 1.435
S -0.326 -1.567 2.234
H -0.249 0.307 -2.212
H 0.855 -0.554 -1.104
H -0.839 -1.080 -1.284

9
product, -82.0 kcal/mol relative to the reactant
C 0.036 -0.457 -1.190
P -0.463 0.532 0.218
O -1.187 1.761 -0.097
O 1.602 0.419 2.254
C 0.625 0.256 1.609
S -0.938 -0.713 1.823
H 0.552 0.189 -1.898
H 0.677 -1.277 -0.875
H -0.866 -0.850 -1.657

Changing bonds at start, saddle and product (Å; atoms numbered as listed): O3–O4 1.50, 1.84, 3.89; P2–S6 3.24, 3.29, 2.09


C[C@H]1[C@H](S)OC[C@@H]1F → C[C@@H](C=S)[C@@H](F)CO

17
reactant, positions in Å
C -1.713 -0.943 -0.386
C -0.443 -0.401 0.239
C -0.503 1.061 0.660
F -1.033 1.206 1.927
C 0.952 1.478 0.588
O 1.391 0.864 -0.613
C 0.773 -0.412 -0.702
S 1.875 -1.772 -0.215
H -1.598 -1.990 -0.659
H -2.545 -0.864 0.313
H -1.968 -0.380 -1.285
H -0.203 -0.965 1.144
H -1.115 1.653 -0.023
H 1.491 1.097 1.460
H 1.109 2.548 0.496
H 0.493 -0.556 -1.743
H 2.705 -1.664 -1.258

17
transition state, 38.2 kcal/mol above the reactant
C -1.807 -0.969 -0.224
C -0.440 -0.476 0.208
C -0.375 1.008 0.520
F -0.924 1.309 1.748
C 1.112 1.308 0.520
O 1.579 0.569 -0.635
C 0.622 -0.658 -0.866
S 1.846 -1.929 -0.694
H -1.780 -2.037 -0.433
H -2.539 -0.794 0.563
H -2.141 -0.451 -1.125
H -0.108 -1.007 1.101
H -0.900 1.603 -0.230
H 1.571 0.907 1.423
H 1.371 2.352 0.382
H 0.236 -0.505 -1.873
H 2.345 -0.267 -0.442

17
product, 10.1 kcal/mol relative to the reactant
C -1.882 -0.986 -0.124
C -0.422 -0.640 0.183
C -0.259 0.866 0.352
F -1.010 1.247 1.459
C 1.168 1.311 0.590
O 1.805 1.316 -0.678
C 0.444 -1.168 -0.920
S 1.468 -2.411 -0.779
H -2.016 -2.064 -0.167
H -2.530 -0.581 0.650
H -2.183 -0.564 -1.083
H -0.118 -1.114 1.117
H -0.656 1.399 -0.515
H 1.660 0.628 1.285
H 1.158 2.311 1.028
H 0.310 -0.688 -1.888
H 2.731 1.103 -0.564

Changing bonds at start, saddle and product (Å; atoms numbered as listed): O6–C7 1.42, 1.57, 2.84; S8–H17 1.34, 1.75, 3.74; O6–H17 2.92, 1.15, 0.96